Computed reactions, easiest found (gas phase, electronic energies; machine-learned potential)

{
  "reactant": "C/C=C1/CC2CC=C1OC2",
  "reactions_ev": [
    {
      "product": "C/C=C1/C[C@H]2C[C@H](C2)C1=O",
      "barrier": 1.11,
      "reaction_energy": -2.65,
      "error": 0.09,
      "type": "[1,3] shift of a group"
    },
    {
      "product": "C=CC/C(=C/C)C(=O)C=C",
      "barrier": 1.3,
      "reaction_energy": -1.91,
      "error": 0.02
    },
    {
      "product": "C=C[C@@]12C[C@H]3CO[C@@H]1[C@@H]2C3",
      "barrier": 1.69,
      "reaction_energy": -2.11,
      "error": 0.09
    },
    {
      "product": "C=CC1=C2CCC(CO2)C1",
      "barrier": 1.83,
      "reaction_energy": -0.7,
      "error": 0.09,
      "type": "[1,5] hydrogen shift"
    }
  ]
}